Calculated reactions (gas phase, electronic energies; relative to separate molecules; machine-learned potential, ±3 kJ/mol)

**C=C1CP1C.CC1(C)C=C1S**
1. CP1C[C@@H]1C[C@H]1C(=S)C1(C)C; barrier 91 kJ/mol
2. CP1C[C@@]1(C)[C@@H]1C(=S)C1(C)C; barrier 94 kJ/mol